Easiest reactions found, calculated (gas phase, no zero-point energy; closed-shell steps only; ±3 kJ/mol)

C[C@@H](O)C[C@@H](N)[C@H]1C[C@@H]1O

| product | barrier (kJ/mol) | reaction energy (kJ/mol) |
|---|---|---|
| C[C@@H](O)C[C@@H](N)CCC=O | 299 | -89 |